Calculated reactions, lowest barriers found (electronic energies, gas phase; reactants and products apart; ±0.8 kcal/mol)

From CC(=O)O.COC(=O)/C=C/F
  COC(O)(/C=C/F)OC(C)=O   Ea = 18 kcal/mol, reaction energy 7 kcal/mol  (addition)
  CO/C(O)=C/C(F)OC(C)=O   Ea = 30 kcal/mol, reaction energy 5 kcal/mol  (addition)
  COC(=O)C(CF)OC(C)=O   Ea = 47 kcal/mol, reaction energy -11 kcal/mol  (addition)
  C=C(O)OC(O)(/C=C/F)OC   Ea = 50 kcal/mol, reaction energy 35 kcal/mol  (addition)
  COC(=O)CC(F)OC(C)=O   Ea = 53 kcal/mol, reaction energy -19 kcal/mol  (addition)
  C=C(O)OC(CF)C(=O)OC   Ea = 55 kcal/mol, reaction energy 17 kcal/mol  (addition)

* * *

From CC(O)(CO)/N=C/N
  CC(=O)CO.N=CN   Ea = 43 kcal/mol, reaction energy 11 kcal/mol
  CC(O)(CO)NC=N   Ea = 48 kcal/mol, reaction energy -4 kcal/mol  ([1,3] hydrogen shift)
  C/C(O)=N/CN.C=O   Ea = 61 kcal/mol, reaction energy 21 kcal/mol  (loss of formaldehyde)
  C=C(CO)/N=C/N.O   Ea = 62 kcal/mol, reaction energy 18 kcal/mol  (loss of water)
  CC1(O)COC=N1.N   Ea = 63 kcal/mol, reaction energy 6 kcal/mol  (loss of ammonia)